Isomers, calculated energies in kJ/mol (electronic energies, gas phase; best shapes found; ±3 kJ/mol)

| isomer | energy |
|---|---|
| C=C1OC1C(=S)N(C)C | 0 |
| C=C(O)C1=C(N(C)C)S1 | 57 |
| C=C1SC(=[N+](C)C)C1[O-] | 63 |
| C=C1O/C1=C(/S)N(C)C | 110 |

| isomer | energy |
|---|---|
| CC/C(=C\SS)C(=O)Cl | 0 |
| CCC(C(=O)Cl)C1SS1 | 4 |
| CC/C(=C/SS)C(=O)Cl | 14 |
| CC/C(C(=S)S)=C(/O)Cl | 28 |
| CC/C(=C(/O)Cl)C1SS1 | 71 |

| isomer | energy |
|---|---|
| CNC(O)C(=O)COC | 0 |
| CN/C(O)=C(\O)COC | 33 |
| CNC(O)/C(O)=C\OC | 35 |

| isomer | energy |
|---|---|
| C[C@]1(C(=N)C#C[C@H](F)S)CN1 | 0 |
| CC1=C(C#CC(F)S)NNC1 | 4 |
| C=C1CNNC1=C=CC(F)S | 12 |
| CC1=C(C#CC(F)S)[N-][NH2+]C1 | 122 |

| isomer | energy |
|---|---|
| C=C1SC(C)=C1C#CCl | 0 |
| C=C=C(C#CCl)C(C)=S | 59 |
| C#CSC(C)=C=C=CCl | 104 |

| isomer | energy |
|---|---|
| [O-][N+]1=CCCC1 | 0 |
| ON=C1CCC1 | 41 |
| O=NC1CCC1 | 107 |